Easiest reactions found, calculated (gas phase, no zero-point energy; relative to separate molecules; products apart, ions in contact)

{"reactant": "N=N/C=N/O.SC1=CCSS1", "reactions_kcal_mol": [{"product": "N=N[C@@H](NO)[C@H]1CSSC1=S", "barrier": 25.2, "reaction_energy": -19.9, "error": 0.8, "type": "addition"}, {"product": "[NH-]N/C=N/O.[SH+]=c1ccss1", "barrier": 31.7, "reaction_energy": 19.4, "error": 2.1, "type": "hydrogen transfer between molecules"}, {"product": "N=N[C@@H](NO)[C@@]1(S)C=CSS1", "barrier": 36.5, "reaction_energy": -7.0, "error": 0.8, "type": "addition"}, {"product": "N=NCN(O)C1CSSC1=S", "barrier": 37.9, "reaction_energy": -11.8, "error": 0.8, "type": "addition"}]}

{"reactant": "CSOC(=N)O", "reactions_kcal_mol": [{"product": "CSNC(=O)O", "barrier": 34.2, "reaction_energy": -25.8, "error": 0.4, "type": "[1,3] shift of a group"}, {"product": "C=S.NC(=O)O", "barrier": 34.5, "reaction_energy": -11.6, "error": 0.5}, {"product": "CSOC(N)=O", "barrier": 35.8, "reaction_energy": -17.8, "error": 0.4, "type": "[1,3] hydrogen shift"}, {"product": "C=S.N=C(O)O", "barrier": 62.3, "reaction_energy": 7.0, "error": 0.4}]}

{"reactant": "CC1=C[C@@H](N2O[C@@H]2C)C1=O", "reactions_kcal_mol": [{"product": "CC(=C=O)/C=C/N1OC1C", "barrier": 28.8, "reaction_energy": -1.0, "error": 0.7, "type": "ring opening"}, {"product": "CC(=O)NC1C=C(C)C1=O", "barrier": 34.5, "reaction_energy": -68.9, "error": 2.1}, {"product": "CC1=C/C(=N\\C(C)O)C1=O", "barrier": 49.4, "reaction_energy": -46.5, "error": 0.7}, {"product": "C=CN(O)C1C=C(C)C1=O", "barrier": 64.7, "reaction_energy": -4.7, "error": 0.7}]}